Easiest reactions found, calculated (gas phase, no zero-point energy; products apart)

product, barrier, reaction energy (eV)

C=C1OC2CB1NN2
C=C1O[B-]12CC=[NH+]N2	0.59 ± 0.02	-1.06 ± 0.03
C[C@@]12O[C@H]3CB1N2N3	2.58 ± 0.02	0.29 ± 0.03
C=C1CCCN1C(C)O
CC1=NCCC1.CC=O	1.31 ± 0.03	0.32 ± 0.03  (loss of acetaldehyde)
C=C1CCCN1.CC=O	2.06 ± 0.03	0.69 ± 0.03  (loss of acetaldehyde)
C=CO.CC1=NCCC1	2.54 ± 0.03	0.72 ± 0.03
C=CN1CCCC1=C.O	2.68 ± 0.03	0.59 ± 0.03  (loss of water)
C.C=C1CCCN1C=O	3.52 ± 0.03	-0.02 ± 0.03  (loss of methane)
C[C@@H]1OC[C@H]2CCCN21	3.73 ± 0.03	0.00 ± 0.03
CC1=C(N)C(F)N1
CC(=N)/C(N)=C/F	1.14 ± 0.02	-0.73 ± 0.02  (ring opening)
CC1=C(N)C=N1.F	2.50 ± 0.02	1.72 ± 0.02  (loss of hydrogen fluoride)
CC1=[NH+][C-](F)C1N	2.93 ± 0.02	1.58 ± 0.02  ([1,2] hydrogen shift)
CC1=C(N)C(F)=N1.[H][H]	3.79 ± 0.02	2.53 ± 0.02  (loss of hydrogen)
CC(=C=N)NCF	4.10 ± 0.02	0.05 ± 0.02
C=C/C(C)=C(\O)C(C)C
C/C=C(/C)C(=O)C(C)C	1.01 ± 0.02	-0.42 ± 0.02  ([1,5] hydrogen shift)
C/C=C(/C)[C@@]1(O)C[C@H]1C	3.18 ± 0.02	0.52 ± 0.02
C=CC(C)=C=C(C)C.O	3.78 ± 0.02	1.06 ± 0.02  (loss of water)
C/C=C(\C)[C@@]1(O)C[C@@H]1C	3.97 ± 0.02	0.49 ± 0.02
N#C[C@@]1(F)O[C@H]2CN21
N#C/C(F)=N\CC=O	1.08 ± 0.02	-1.40 ± 0.03
C1=NC1.N#CC(=O)F	2.09 ± 0.02	0.25 ± 0.02  (retro-[2+2] cycloaddition)
[CH2-][N+]1=COC1(F)C#N	2.41 ± 0.09	1.49 ± 0.02  (ring opening)
N=C=C(F)OC1C=N1	3.28 ± 0.03	1.57 ± 0.02
C=CC(F)(S)Cl
C=CC(F)=S.Cl	1.69 ± 0.02	0.18 ± 0.02  (loss of hydrogen chloride)
C=CC(=S)Cl.F	1.99 ± 0.02	0.13 ± 0.02  (loss of hydrogen fluoride)
F/C(S)=C/CCl	2.04 ± 0.02	-0.08 ± 0.02  ([1,3] shift of a group)
F[C@@]1(S)C[C@H]1Cl	2.41 ± 0.09	0.41 ± 0.02
C[C@@H]1S[C@@]1(F)Cl	2.41 ± 0.02	-0.13 ± 0.02
C[C@@H]1S[C@]1(F)Cl	2.48 ± 0.02	-0.13 ± 0.02
C=C=C(F)S.Cl	2.53 ± 0.02	1.46 ± 0.02  (loss of hydrogen chloride)
C=C=C(S)Cl.F	3.07 ± 0.02	1.10 ± 0.02  (loss of hydrogen fluoride)